Computed reactions and their energies (gas phase, electronic energies; products apart; ±0.5 kcal/mol)

reaction, reaction energy (kcal/mol)
CC1CN1OCO >> C=O.CC1CN1O  +18.8
CC1CN1OCO >> C=CCNOCO  -5.6